Substituent effects on [R]CF with hydrogen sulfide, computed (gas phase, no zero-point energy; reactants and products apart; closed-shell steps only; lowest routes found)

R = allyl: C=CCCF.S → C=CCCS.F

| R | barrier (kJ/mol) | reaction energy (kJ/mol) |
|---|---|---|
| cyanomethyl | 290 ± 2 | -38 ± 2 |
| carbamoyl | 271 ± 2 | -38 ± 2 |
| difluoromethyl | 300 ± 2 | -47 ± 2 |
| methoxymethyl | 272 ± 2 | -41 ± 2 |
| cyclobutyl | 245 ± 2 | -37 ± 2 |
| allyl | 258 ± 2 | -36 ± 2 |
| H | 278 ± 1 | -42 ± 1 |
| 2-oxopropyl | 274 ± 2 | -39 ± 2 |
| ethynyl | 262 ± 8 | -43 ± 1 |
| carboxymethyl | 281 ± 2 | -40 ± 2 |